Calculated barriers (gas phase, electronic energies; closed-shell steps only; machine-learned potential)

Reactions of O[C@]1(F)O[C@H]1N=S
  O/C(F)=[O+]/C=N\[S-]   barrier 29.0 ± 2.1 kcal/mol
  OC1(F)OC=[N+]1[S-]   barrier 31.1 ± 2.1 kcal/mol
  O=C(F)C(O)N=S   barrier 35.5 ± 2.1 kcal/mol
Reactions of CCCC(C)(CC)N(C)C
  C/C=C(\C)CCC.CNC   barrier 68.5 ± 0.7 kcal/mol
  C=CC.CC[C-](C)[NH+](C)C   barrier 84.3 ± 0.7 kcal/mol
  C.CC/C=C(/CC)N(C)C   barrier 95.0 ± 0.7 kcal/mol
  C/C=C(/C)N(C)C.CCC   barrier 109.8 ± 0.7 kcal/mol